Calculated reactions, lowest barriers found (gas phase, no zero-point energy; products apart; closed-shell steps only; machine-learned potential, ±0.03 eV)

reaction, barrier, reaction energy (eV)
C/C=N\CC1(CC)CCO1>>C=C(CC)C/N=C\C.C=O,2.71,+0.66
C/C=N\CC1(CC)CCO1>>C/C=N\CC(=O)CC.C=C,2.79,+0.23
C/C=N\CC1(CC)CCO1>>C[C]NCC1(CC)CCO1,3.50,+1.39
C/C=N\CC1(CC)CCO1>>C/C=N\CC1(CC)[CH-]C[OH+]1,4.02,+3.80
C/C=N\CC1(CC)CCO1>>C[C@H]1NC[C@]2(CCO2)[C@@H]1C,4.19,-0.52
CCC/N=C(/F)C/C=N\C=N>>CCC/N=C(/F)CC1N=CN1,1.63,+0.37
CCC/N=C(/F)C/C=N\C=N>>CCCN[C@]1(F)C[C@@H]1N=C=N,2.39,+0.46
CCC/N=C(/F)C/C=N\C=N>>C=C.C=NC(F)C/C=N\C=N,2.73,+1.33
CCC/N=C(/F)C/C=N\C=N>>C=N/C(F)=C\C=N/C=N.CC,3.38,+1.01
C[C@]12CC[C@@H](Cl)[C@@]1(F)O2>>C=C1CC[C@@H](Cl)[C@]1(O)F,2.30,-0.45
C[C@]12CC[C@@H](Cl)[C@@]1(F)O2>>CC1=CC[C@@H](Cl)[C@]1(O)F,2.52,-0.69
C[C@]12CC[C@@H](Cl)[C@@]1(F)O2>>C/C=C/CC(Cl)C(=O)F,2.74,-0.43
C[C@]12CC[C@@H](Cl)[C@@]1(F)O2>>CC(=O)CC/C(Cl)=C/F,3.66,+0.04